Lowest calculated barriers found (gas phase, electronic energies; products apart; closed-shell steps only; ±3 kJ/mol)

{"reactant": "C[C@@H]1NCN[C@H]1C(=O)F", "reactions_kj_mol": [{"product": "C/C=N\\CN/C=C(\\O)F", "reaction_energy": 132, "barrier": 211}, {"product": "C=CNCN/C=C(/O)F", "reaction_energy": 164, "barrier": 252}, {"product": "C=N[C@@H](C)[C@@H](N)C(=O)F", "reaction_energy": 33, "barrier": 263}, {"product": "C=N[C@@H](C(=O)F)[C@H](C)N", "reaction_energy": 45, "barrier": 265}, {"product": "C/C=C(/NCN)C(=O)F", "reaction_energy": 33, "barrier": 280}, {"product": "C=CC(NCN)C(=O)F", "reaction_energy": 67, "barrier": 310}, {"product": "CC1NCN/C1=C(/O)F", "reaction_energy": 99, "barrier": 347, "type": "[1,3] hydrogen shift"}]}

{"reactant": "C[C@@H]1PC[C@@](C)(O)[C@@H]1F", "reactions_kj_mol": [{"product": "CC1=CP[C@@H](C)[C@H]1F.O", "reaction_energy": 56, "barrier": 289, "type": "loss of water"}, {"product": "C=C1CP[C@@H](C)[C@H]1F.O", "reaction_energy": 70, "barrier": 300, "type": "loss of water"}, {"product": "C[C@H]1[C@@H](F)[C@@]2(C)CP12.O", "reaction_energy": 92, "barrier": 302, "type": "loss of water"}, {"product": "CP[C@@H](C)[C@@H](F)C(C)=O", "reaction_energy": 34, "barrier": 349}, {"product": "C.C[C@@H]1PCC(=O)[C@@H]1F", "reaction_energy": 56, "barrier": 369, "type": "loss of methane"}]}

{"reactant": "CO[C@@](C)(O)[C@H](C)[C@H](C)N", "reactions_kj_mol": [{"product": "CC(=O)[C@H](C)[C@H](C)N.CO", "reaction_energy": 45, "barrier": 196, "type": "loss of methanol"}, {"product": "CCC(C)N.COC(C)=O", "reaction_energy": -7, "barrier": 360}]}